Lowest calculated barriers found (gas phase, electronic energies; reactants and products apart; closed-shell steps only; from a machine-learned potential)

product, barrier, reaction energy (kcal/mol)

C/C=C(/C)C(=N)C=O
C=C/C(C)=C(\N)C=O	30.0 ± 0.6	-4.2 ± 0.6

* * *

C=C(N)/C(=N\C(C)N)C(=C)O
C=C(N)C(=N)C(=C)O.CC=N	60.6 ± 0.8	17.1 ± 0.8
CC(N)[N-]C1=C(O)CCC1=[NH2+]	80.1 ± 2.2	-2.1 ± 0.8

* * *

CC(C)(C[SiH2]O)ON
CC1(C)C[SiH](O)NO1.[H][H]	47.9 ± 0.6	1.4 ± 0.6

* * *

NC(O)(O)CF.ON1NN1NP
NC(O)(O)CF.NN(N=O)NP	15.5 ± 0.8	-30.3 ± 0.8

* * *

CCC(=N)C#COO
CCC(=N)C=C1OO1	60.5 ± 0.6	-20.3 ± 0.6

* * *

C#COCCS.CCNCS
CCNCSC[C]OCCS	34.4 ± 0.8	0.7 ± 0.8
CCN(CS)C[C]OCCS	60.1 ± 2.2	3.5 ± 0.8
C=C(CCNCS)OCCS	76.0 ± 0.8	-46.4 ± 0.8

* * *

C/N=C\CC=S.CC/C=N/CN
CCC(/N=C\N)SCC/C=N\C	19.5 ± 0.8	-32.2 ± 0.8

* * *

CC(=O)CP1OCCC1NBr
CC(=O)CP(Br)OCCC=N	46.9 ± 2.2	-25.6 ± 0.8
C/C(O)=C/P1OCCC1NBr	60.0 ± 0.8	4.9 ± 0.8
C=C(O)CP1OCCC1NBr	71.5 ± 0.8	11.4 ± 0.8
C=CC(NBr)P(O)CC(C)=O	83.0 ± 0.8	7.8 ± 0.8
CCOP(/C=N/Br)CC(C)=O	97.9 ± 0.8	10.5 ± 0.8
CCOP(/C=N\Br)CC(C)=O	102.8 ± 0.8	9.8 ± 0.8

* * *

C=C=C(NOC)C(F)=S
C=CC(=N)C(F)=S.C=O	32.9 ± 0.7	-37.1 ± 0.6
C=C(OC)C(=N)C(F)=S	42.4 ± 0.6	-49.6 ± 0.6
C#C/C(NOC)=C(/F)S	43.6 ± 0.6	11.4 ± 0.6
C=C/C(=N/OC)C(F)=S	50.4 ± 0.6	-22.2 ± 0.6
C#CC(=N)C(F)=S.CO	54.9 ± 0.6	-13.9 ± 0.6

* * *

C=CC1(P)CO1.CN(O)SCO
C[C@@H](ON(C)SCO)[C@]1(P)CO1	45.5 ± 0.8	-18.6 ± 0.8

* * *

O=C(SCCCO)C(O)F
O=CF.OCCCS.[C-]#[O+]	48.1 ± 0.7	17.6 ± 0.7
F.O=CC(=O)SCCCO	51.8 ± 0.7	15.8 ± 0.7
C=CCO.OC(=S)C(O)F	59.0 ± 0.7	29.4 ± 0.7
OCCCS/C(O)=C(/O)F	80.5 ± 0.7	21.7 ± 0.7
O=CC(O)F.OC/C=C/S	89.2 ± 2.1	36.6 ± 0.7
C=O.CCSC(=O)C(O)F	96.6 ± 0.7	19.0 ± 0.7
C1COSC1.O=CC(O)F	96.8 ± 2.1	36.7 ± 0.7

* * *

COC/C=C(\N=S)OC
CO/C=C/C(=N\S)OC	6.4 ± 2.1	-30.2 ± 2.1
C=C/C(=N\SOC)OC	17.1 ± 2.1	-23.3 ± 2.1
C=O.COCC=C=NS	42.5 ± 2.1	7.1 ± 2.1